Easiest reactions found, calculated (gas phase, electronic energies; products apart; ±0.6 kcal/mol)

Start: CNC1=C[C@H](N)[C@@]1(C)N
  CNC(/C=C/N)=C(/C)N   barrier 24.2 kcal/mol, energy change -7.8 kcal/mol  (ring opening)
  C/N=C1\C[C@H](N)[C@@]1(C)N   barrier 75.0 kcal/mol, energy change -4.7 kcal/mol
  CN/C(=C/C=N)C(C)N   barrier 85.5 kcal/mol, energy change -8.3 kcal/mol

* * *

Start: N/N=C1\CNC(F)C1
  F.N/N=C1/CC=NC1   barrier 41.3 kcal/mol, energy change +12.5 kcal/mol  (loss of hydrogen fluoride)